Calculated barriers (electronic energies, gas phase; relative to separate molecules; closed-shell steps only)

COC1=NC(C)C([NH2:1])=[N:2]C1 → COC1=NC(C)C(=[NH:1])[NH:2]C1 ([1,3] hydrogen shift): broken N1-H3; formed N2-H3; Ea = 47.3 ± 0.7 kcal/mol

CO[C:1]1=[N:2]C(C)[C:3](N)=N[CH2:4]1 → CO[C@H:1]1[N:2]2[C@H](C)[C@:3]2(N)N=[CH:4]1 (rearrangement): broken C4-H5; formed C1-H5, N2-C3; Ea = 64.1 ± 0.7 kcal/mol

COC1=N[CH:1]([CH3:2])C(N)=N[CH2:3]1 → COc1n[cH:1]c(N)n[cH:3]1.[CH4:2] (loss of methane): broken C1-C2, C3-H4; formed C2-H4; Ea = 68.8 ± 0.7 kcal/mol

CC1C(N)=NC[C:3]([O:2][CH3:1])=[N:4]1 → CC1C(N)=NC[C:3][NH:4]1.[CH2:1]=[O:2] (loss of formaldehyde): broken C1-H5, O2-C3; formed N4-H5; Ea = 88.6 ± 0.7 kcal/mol

COC1=N[CH:1](C)[C:2]([NH2:3])=NC1 → CO/C(CN=[C:2]=[NH:3])=N/[CH2:1]C (rearrangement): broken C1-C2, N3-H4; formed C1-H4; Ea = 99.9 ± 0.7 kcal/mol

C=C/[CH:3]=[CH:4]\OC.C[C:2](=O)[O:1]C=N → C=C[C@H:3]([C:2](C)=O)[C@@H:4](OC)[O:1]C=N (two become one): broken O1-C2; formed O1-C4, C2-C3; Ea = 43.8 ± 0.8 kcal/mol

CO/C=[CH:4]\C=[CH2:3].C[C:1](OC=N)=[O:2] → COC=[C:4]=C[CH2:3][C:1](C)(OC=N)[OH:2] (addition): broken C4-H5; formed C1-C3, O2-H5; Ea = 52.8 ± 0.9 kcal/mol

F/C=[C:3](/Br)[C:2]#[N:1] → F/C=[C:3](/Br)[N+:1]#[C-:2] ([1,2] shift of a group): broken C2-C3; formed N1-C3; Ea = 59.1 ± 0.4 kcal/mol

F/C=[C:3](\[C:2]#[N:1])[Br:4] → F/C=[C:3]1[N:1]=[C:2]\1[Br:4] (rearrangement): broken C3-Br4; formed N1-C3, C2-Br4; Ea = 90.4 ± 2.0 kcal/mol

N#C/[C:1]([Br:2])=[CH:3]\[F:4] → N#C/[C:1](=[CH:3]\[Br:2])[F:4] (rearrangement): broken C1-Br2, C3-F4; formed C1-F4, Br2-C3; Ea = 96.4 ± 0.4 kcal/mol

OC[CH:1]=[NH:2].[N+](=[NH:3])=[N-:4] → OC[CH:1]([NH2:2])[N:4]=[N+]=[N-:3] (addition): broken N3-H5; formed C1-N4, N2-H5; Ea = 11.3 ± 0.5 kcal/mol

OC[CH:1]=[NH:2].[N+](=[NH:3])=[N-:4] → OC[CH:1]1[NH:2][N:4]=N[NH:3]1 ([3+2] cycloaddition): formed C1-N3, N2-N4; Ea = 24.4 ± 0.5 kcal/mol

N=CC[OH:1].[N+](=[NH:2])=[N-:3] → N=CC[O:1]/[N:3]=N\[NH2:2] (addition): broken O1-H4; formed O1-N3, H4-N2; Ea = 45.3 ± 0.5 kcal/mol

CS(=O)C=[NH:1].C[P:3](C)(C)=[CH2:2] → CS(=O)/C=[N:1]/[P:3](C)(C)(C)[CH3:2] (addition): broken N1-H4; formed N1-P3, H4-C2; Ea = 7.4 ± 0.7 kcal/mol

C[P:4](C)(C)=[CH2:3].C[S:1](C=N)=[O:2] → C[P:4](C)(C)=[O:2].C[S+:1](C=N)[CH2-:3] (exchange): broken S1-O2, C3-P4; formed S1-C3, O2-P4; Ea = 24.8 ± 0.7 kcal/mol

C=[P:3](C)(C)[CH3:4].C[S:1](C=N)=[O:2] → C=[P:3](C)(C)[O-:2].C[S+:1](C=N)[CH3:4] (exchange): broken S1-O2, P3-C4; formed S1-C4, O2-P3; Ea = 65.7 ± 0.7 kcal/mol

C=C(CC)[C:2](=C=[CH2:1])[O:3][NH2:4] → C=C(CC)[C:2]#C[CH3:1].[O:3]=[NH:4] (fragmentation): broken C2-O3, N4-H5; formed C1-H5; Ea = 47.3 ± 0.7 kcal/mol

C=C(CC)C(O[NH2:3])=[C:2]=[CH2:1] → C=C(CC)C1=[CH:2][CH2:1][NH:3]O1 (rearrangement): broken N3-H4; formed C1-N3, C2-H4; Ea = 67.8 ± 0.6 kcal/mol

C=C(CC)C(O[NH2:3])=[C:2]=[CH2:1] → C=C(CC)C1=[C:2]([CH3:1])[NH:3]O1 (rearrangement): broken N3-H4; formed C1-H4, C2-N3; Ea = 76.0 ± 0.7 kcal/mol

N=CC[C:1]#[CH:2].c1c[cH:4]nc[cH:3]1 → N=CC[C:1]1=[CH:2][C@H:4]2C=C[C@@H:3]1C=N2 ([4+2] cycloaddition): formed C1-C3, C2-C4; Ea = 33.9 ± 0.8 kcal/mol

N=CC[C:1]#[CH:2].c1c[cH:4]cn[cH:3]1 → N=CC[C:1]1=[CH:2][C@@H:4]2C=C[C@H:3]1N=C2 ([4+2] cycloaddition): formed C1-C3, C2-C4; Ea = 34.7 ± 0.8 kcal/mol

C#CC[CH:1]=[NH:2].c1c[cH:4]cc[n:3]1 → C#CC[CH:1]1[NH:2][CH:4]2C=C[N:3]1C=C2 ([4+2] cycloaddition): formed C1-N3, N2-C4; Ea = 47.8 ± 0.8 kcal/mol

N=C[CH2:1]C#[CH:2].c1c[cH:4][cH:3]cn1 → N=C[CH:1]=C=[CH:2][CH:3]1C=NC=C[CH2:4]1 (addition): broken C1-H5; formed C2-C3, H5-C4; Ea = 48.7 ± 0.8 kcal/mol

C#CCC=[NH:1].c1cn[cH:3][cH:2]c1 → C#CC/C=[N:1]\[CH:3]1N=CC=C[CH2:2]1 (addition): broken N1-H4; formed N1-C3, H4-C2; Ea = 64.3 ± 0.8 kcal/mol

C#CC[CH:1]=[NH:2].c1c[cH:3]n[cH:4]c1 → C#CC[CH2:1][NH:2][CH:3]1C=CC=[C:4]=N1 (addition): broken C4-H5; formed C1-H5, N2-C3; Ea = 98.0 ± 0.8 kcal/mol

CC(C=[CH2:4])=[CH2:3].N=C[CH:1]=[CH2:2] → CC1=C[CH2:4][CH2:2][CH:1](C=N)[CH2:3]1 ([4+2] cycloaddition): formed C1-C3, C2-C4; Ea = 21.0 ± 0.7 kcal/mol

C(C=[CH2:2])=[NH:1].C=C[C:4](C)=[CH2:3] → C=C[C:4]1(C)[CH2:2]C=C[NH:1][CH2:3]1 ([4+2] cycloaddition): formed N1-C3, C2-C4; Ea = 28.4 ± 0.6 kcal/mol

C(C=[CH2:2])=[NH:1].C=C(C)[CH:3]=C → C=C(C)[C:3](=C)[CH2:2]/C=C\[NH2:1] (addition): broken C3-H4; formed N1-H4, C2-C3; Ea = 41.6 ± 0.6 kcal/mol

C=C[CH:1]=[NH:2].C=[CH:4]C(C)=[CH2:3] → C=C[CH:1]([NH2:2])[CH2:3]C(C)=[C:4]=C (addition): broken C4-H5; formed C1-C3, N2-H5; Ea = 43.5 ± 0.6 kcal/mol

C=C(C)[CH:3]=[CH2:4].N=[CH:1]C=[CH2:2] → C=C(C)[CH:3]([CH2:2]C=[C:1]=N)[CH3:4] (addition): broken C1-H5; formed C2-C3, H5-C4; Ea = 47.6 ± 0.7 kcal/mol

C=[C:3]=C(Cl)[OH:4].CNCO[CH:2]=[CH2:1] → C=[C:3](C(Cl)=[O:4])[CH:2](OCNC)[CH3:1] (addition): broken O4-H5; formed C1-H5, C2-C3; Ea = 24.2 ± 0.8 kcal/mol

CC1(C)C[CH2:4][N:3]=[C:2]1[BH2:1] → CC(C)(C[CH2:4][BH2:1])[C:2]#[N:3] (rearrangement): broken B1-C2, N3-C4; formed B1-C4; Ea = 36.1 ± 0.6 kcal/mol

BC1=[N:1][CH2:2]CC1(C)C → [BH2-]=C1C(C)(C)C[CH:2]=[NH+:1]1 ([1,2] hydrogen shift): broken C2-H3; formed N1-H3; Ea = 58.8 ± 0.6 kcal/mol

CC1(C)CC[N:3]=[C:2]1[BH2:1] → CC1(C)CC[N:3]2[BH:1][CH:2]12 (rearrangement): broken B1-H4; formed B1-N3, C2-H4; Ea = 59.3 ± 0.6 kcal/mol

BC1=N[CH2:1]C[C:2]1(C)[CH3:3] → BC1=[C:2](C)C[CH:1]=N1.[CH4:3] (loss of methane): broken C1-H4, C2-C3; formed C3-H4; Ea = 73.5 ± 0.6 kcal/mol

CC1([CH3:3])CCN=[C:2]1[BH2:1] → CC1([CH2:3][BH2:1])CCN=[CH:2]1 (rearrangement): broken B1-C2, C3-H4; formed B1-C3, C2-H4; Ea = 74.6 ± 0.6 kcal/mol

B[C:1]1=N[CH2:2][CH2:3][C:4]1(C)[CH3:5] → B[C:1](N=[CH2:2])([C:4](C)=[CH2:3])[CH3:5] (rearrangement): broken C2-C3, C4-C5; formed C1-C5; Ea = 95.2 ± 0.6 kcal/mol

C(=[CH2:3])[OH:4].C1CC([CH:1]=[NH:2])C1 → C([CH2:3][CH:1](C1CCC1)[NH2:2])=[O:4] (addition): broken O4-H5; formed C1-C3, N2-H5; Ea = 12.8 ± 0.6 kcal/mol

C(=[CH2:3])[OH:4].C1CC([CH:1]=[NH:2])C1 → C([CH2:3][NH:2][CH2:1]C1CCC1)=[O:4] (addition): broken O4-H5; formed C1-H5, N2-C3; Ea = 42.7 ± 0.6 kcal/mol

C[C@@H](S)/C(N)=N\[C@@H]([NH2:1])[SH:2] → C[C@@H](S)/C(N)=N\[C@@H]([NH3+:1])[S-:2] ([1,3] hydrogen shift): broken S2-H3; formed N1-H3; Ea = 26.9 ± 0.6 kcal/mol

C[C@@H](S)/C([NH2:1])=[N:2]\[C@@H](N)S → C[C@@H](S)C(=[NH:1])[NH:2][C@@H](N)S ([1,3] hydrogen shift): broken N1-H3; formed N2-H3; Ea = 45.5 ± 0.6 kcal/mol

C[C@H:1](/C(N)=N\[C@@H:3](N)S)[SH:2] → C/[CH:1]=C(N)/N=[C:3](/N)S.[SH2:2] (loss of hydrogen sulfide): broken C1-S2, C3-H4; formed S2-H4; Ea = 56.2 ± 0.7 kcal/mol